Easiest reactions found, calculated (electronic energies, gas phase; products apart; closed-shell steps only; machine-learned potential, ±0.5 kcal/mol)

reaction, reaction energy, barrier (kcal/mol)
CC(C)(C)/C=C\B(O)O -> CC1(C)C=CB(O)C1.O | 32 | 63
CC(C)(C)/C=C\B(O)O -> C=CC(C)(C)C.O=BO | 24 | 63
CC(C)(C)/C=C\B(O)O -> CC(C)(C)CC1OB1O | 30 | 67
CC(C)(C)/C=C\B(O)O -> C=CC(C)(C)CB(O)O | 0 | 78
CC(C)(C)/C=C\B(O)O -> C=C(B(O)O)C(C)(C)C | -2 | 85
C=CB(O)O -> C=C.O=BO | 28 | 67
C=CB(O)O -> CC1OB1O | 31 | 72
C=CB(O)O -> C#C.OBO | 49 | 98
C=CB(O)O -> C=C1OB1O.[H][H] | 71 | 110
C=CB(O)O -> OB1CC1O | 71 | 134
OB(O)/C=C\C(F)F -> OB(O)C1[C@H](F)[C@H]1F | 15 | 74
OB(O)/C=C\C(F)F -> OB1OC1CC(F)F | 30 | 79
OB(O)/C=C\C(F)F -> OB(O)CC=C(F)F | 6 | 92
OB(O)/C=C\c1ccncc1 -> OB1C=CC2(C=CN=CC2)O1 | 23 | 71
OB(O)/C=C\c1ccncc1 -> OB1C=C[C@H]2C=CN=C[C@@H]2O1 | 26 | 90
OB(O)/C=C\F -> C#C.OB(O)F | -1 | 48
OB(O)/C=C\F -> C=CF.O=BO | 29 | 70
OB(O)/C=C\F -> OB1OC1CF | 34 | 79
OB(O)/C=C\F -> C=C1OB1O.F | 50 | 80
OB(O)/C=C/Cl -> C=CCl.O=BO | 29 | 66
OB(O)/C=C/Cl -> C#CB(O)O.Cl | 25 | 74
OB(O)/C=C/Cl -> C#C.Cl.O=BO | 60 | 74
OB(O)/C=C/Cl -> OB1OC1CCl | 33 | 77